Calculated reactions (electronic energies, gas phase; closed-shell steps only; from a machine-learned potential)

reaction, barrier (kcal/mol)
C[C@@H](F)[C@@H](C)B[SiH2]Cl>>C/C=C/C.FB[SiH2]Cl,9.2 ± 0.6
C[C@@H](F)[C@@H](C)B[SiH2]Cl>>C[C@@H](BCl)[C@@H](C)[SiH2]F,22.5 ± 0.6
C[C@@H](F)[C@@H](C)B[SiH2]Cl>>C[C@@H](F)[C@@H](C)B([SiH3])Cl,32.5 ± 0.6
C[C@@H](F)[C@@H](C)B[SiH2]Cl>>C=CC(C)B[SiH2]Cl.F,61.3 ± 0.6
COC(=N)C(Br)=C=O>>COC1=C(Br)C(=O)N1,27.8 ± 0.6
COC(=N)C(Br)=C=O>>COC(=O)C(Br)=C=N,32.1 ± 0.6
COC(=N)C(Br)=C=O>>N=C1OCC1(Br)C=O,55.5 ± 0.6
COC(=N)C(Br)=C=O>>CNC(=O)C(Br)=C=O,57.0 ± 0.6
COC(=N)C(Br)=C=O>>COC1=NC1C(=O)Br,74.4 ± 0.6
CN[C@@H](Cl)[C@H](CCO)C(C)C>>C/[NH+]=C/C(CCO)C(C)C.[Cl-],19.4 ± 0.8
CN[C@@H](Cl)[C@H](CCO)C(C)C>>C=C[C@H](C(C)C)[C@H](Cl)NC.O,77.7 ± 0.8
CN[C@@H](Cl)[C@H](CCO)C(C)C>>C=O.CN[C@@H](Cl)[C@H](C)C(C)C,99.7 ± 2.1
CPCC(C)CO>>C=C(C)CPC.O,72.8 ± 0.5
CPCC(C)CO>>CC1CCPC1.O,95.5 ± 2.1
CPCC(C)CO>>CPCCC(C)O,102.0 ± 0.5
CC(=O)/N=C(\CN)SN>>C/C(O)=N/C(C=N)SN,40.9 ± 0.6
CC(=O)/N=C(\CN)SN>>CC(=O)NC1(SN)CN1,64.4 ± 0.6
CC(=O)/N=C(\CN)SN>>C=C(O)/N=C(\CN)SN,71.2 ± 0.7
CC(=O)/N=C(\CN)SN>>C/C([O-])=N/C(CN)=[SH]#[NH+],82.7 ± 0.6
C=C(CF)C(O)OCN>>C=C(C=O)CF.NCO,46.2 ± 0.6
C=C(CF)C(O)OCN>>C=O.NC/C(=C\O)CF,54.1 ± 0.6
C=C(CF)C(O)OCN>>C=C(CF)C(O)O.C=N,55.5 ± 0.6
C=C(CF)C(O)OCN>>C[C@@]1(CF)NCO[C@@H]1O,57.4 ± 0.7
C=C(CF)C(O)OCN>>O[C@@H]1OCNC[C@H]1CF,58.2 ± 0.6
C=C(CF)C(O)OCN>>NCO/C=C(/CO)CF,65.8 ± 0.6
CC(=O)[C@@H]1CC[C@@H](CF)C1>>C=C1CCC(C(C)=O)C1.F,64.4 ± 0.7
CC(=O)[C@@H]1CC[C@@H](CF)C1>>C=CC(CF)C/C=C(/C)O,68.3 ± 0.7
CC(=O)[C@@H]1CC[C@@H](CF)C1>>C=C(O)[C@@H]1CC[C@@H](CF)C1,69.3 ± 0.7
CC(=O)[C@@H]1CC[C@@H](CF)C1>>CC=O.FCC1CC=CC1,77.1 ± 0.7
CC(=O)[C@@H]1CC[C@@H](CF)C1>>CC=O.FCC1C=CCC1,78.5 ± 0.7
CC(=O)[C@@H]1CC[C@@H](CF)C1>>CC(=O)C1CC=CC1.CF,92.3 ± 2.1
NC(=O)[C@@H]1CC[C@H](B(O)O)C1>>N=C(O)[C@@H]1CC[C@H](B(O)O)C1,46.4 ± 0.8
NC(=O)[C@@H]1CC[C@H](B(O)O)C1>>N.O=C=C1CCC(B(O)O)C1,85.0 ± 0.8
NC(=O)[C@@H]1CC[C@H](B(O)O)C1>>N=C=O.OB(O)C1CCCC1,90.1 ± 0.8
NC(=O)[C@@H]1CC[C@H](B(O)O)C1>>NC(=O)OB(O)C1CCCC1,93.7 ± 0.8